Easiest reactions found, calculated (electronic energies, gas phase; closed-shell steps only; from a machine-learned potential, ±3 kJ/mol)

reaction, barrier, reaction energy (kJ/mol)
CC1=CCCC(NP)C1>>C=C(C)CCC/C=N/P  263  +86
CC1=CCCC(NP)C1>>C[C@@]12CCC[C@@H](C1)N2P  332  +49
CC1=CCCC(NP)C1>>C=CC(C)CC(=C)NP  404  +79
CC1=CCCC(NP)C1>>CC(C)=CCC/C=N/P  418  +78
CC1=CCCC(NP)C1>>CC/C=C(/C)C/C=N/P  427  +80
CC1=CCCC(NP)C1>>CC/C=C(/C)C/C=N\P  433  +86